Calculated reaction path (gas phase, no zero-point energy; ±0.5 kcal/mol)

C[C@@](F)(C(=O)Cl)[C@@H](N)F → CC(F)(C=N)C(=O)Cl.F (loss of hydrogen fluoride)

Reactant (Å):
C -1.126 -1.029 0.145
C 0.148 -0.345 -0.301
F 1.217 -1.171 -0.028
C 0.059 -0.052 -1.799
O -0.700 0.747 -2.242
Cl 1.101 -1.021 -2.822
C 0.396 0.977 0.421
N 0.617 0.763 1.792
F 1.495 1.577 -0.217
H -1.066 -1.219 1.212
H -1.243 -1.969 -0.391
H -1.982 -0.391 -0.063
H -0.447 1.647 0.263
H 1.424 0.174 1.944
H 0.731 1.632 2.289

Transition state (Å), 49.9 kcal/mol above it:
C 1.196 -0.243 -1.362
C 0.029 0.267 -0.536
F -0.007 1.640 -0.601
C -1.289 -0.351 -1.053
O -1.363 -1.498 -1.340
Cl -2.617 0.764 -1.179
C 0.141 -0.142 0.896
N 0.313 0.733 1.821
F -1.413 -0.769 2.335
H 1.223 -1.329 -1.332
H 2.124 0.162 -0.965
H 1.070 0.083 -2.391
H 0.134 -1.187 1.157
H 0.252 1.713 1.591
H -0.093 0.345 2.696

Product (Å), at +7.1 kcal/mol:
C 1.217 -0.263 -1.413
C -0.021 0.282 -0.730
F 0.004 1.654 -0.769
C -1.282 -0.248 -1.422
O -1.392 -1.378 -1.766
Cl -2.574 0.921 -1.593
C -0.095 -0.158 0.717
N -0.134 0.633 1.704
F -0.168 -0.450 4.140
H 1.211 -1.350 -1.379
H 2.099 0.113 -0.902
H 1.235 0.058 -2.452
H -0.109 -1.232 0.886
H -0.126 1.607 1.406
H -0.166 0.000 3.313

Changing bonds at start, saddle and product (Å; atoms numbered as listed): C7–F9 1.40, 2.21, 3.44; N8–H15 1.01, 1.04, 1.73; F9–H15 2.62, 1.76, 0.94


COCC(=O)C[O-] → CO/C=C(\[O-])CO ([1,4] hydrogen shift)

Reactant (Å):
C 0.708 -0.052 -0.417
C -0.353 0.849 0.193
O -1.529 0.750 -0.120
C 0.219 1.848 1.197
O 1.452 1.549 1.631
O 0.232 -0.931 -1.419
C -0.503 -1.998 -0.876
H 1.200 -0.585 0.403
H 1.472 0.586 -0.860
H -0.577 1.937 1.977
H 0.128 2.821 0.630
H -1.408 -1.649 -0.376
H -0.777 -2.655 -1.701
H 0.105 -2.563 -0.159

Transition state (Å), 15.8 kcal/mol above it:
C 0.624 0.080 -0.611
C -0.447 0.885 -0.020
O -1.653 0.826 -0.251
C 0.160 1.662 1.159
O 1.345 1.039 1.525
O 0.228 -0.978 -1.469
C -0.423 -1.996 -0.756
H 1.232 0.119 0.601
H 1.376 0.684 -1.119
H -0.610 1.700 1.949
H 0.320 2.706 0.825
H -1.358 -1.640 -0.313
H -0.645 -2.798 -1.461
H 0.218 -2.382 0.045

Product (Å), at -4.2 kcal/mol:
C 0.570 -0.028 -0.620
C -0.345 0.712 0.095
O -1.617 0.664 0.019
C 0.216 1.681 1.136
O 1.565 1.437 1.544
O 0.182 -0.954 -1.598
C -0.653 -1.960 -1.070
H 1.697 0.505 1.338
H 1.626 0.202 -0.643
H -0.461 1.635 1.995
H 0.182 2.699 0.740
H -1.520 -1.519 -0.578
H -0.972 -2.586 -1.905
H -0.101 -2.577 -0.348

Bond lengths, start to saddle to product (Å; atoms in order): C1–H8 1.09, 1.36, 2.32; O5–H8 2.47, 1.31, 0.96